Easiest reactions found, calculated (electronic energies, gas phase; products apart; from a machine-learned potential, ±0.5 kcal/mol)

N/C=C/[O+]=[Si-]\CCl

| product | barrier (kcal/mol) | reaction energy (kcal/mol) | kind |
|---|---|---|---|
| NC1C=[O+][Si-](Cl)C1 | 29 | -28 |  |
| N/C=C1/O[SiH]1CCl | 52 | +6 |  |
| NC/C=[O+]/[Si-]=C/Cl | 58 | +35 | [1,5] hydrogen shift |
| CCl.[NH2+]=CC1=[Si-]O1 | 64 | +27 | loss of chloromethane |

NNC(O)(F)CO

| product | barrier (kcal/mol) | reaction energy (kcal/mol) | kind |
|---|---|---|---|
| F.NNC(=O)CO | 21 | 0 | loss of hydrogen fluoride |
| F.N/N=C(/O)CO | 54 | +13 | loss of hydrogen fluoride |
| N/N=C(/F)CO.O | 66 | +20 | loss of water |
| NC(F)(CO)NO | 101 | +18 |  |